Calculated start, saddle point and product (electronic energies, gas phase; ±0.03 eV)

[N-]=[N+]=N/C=C/c1ccccc1 → C1=NN=NC1c1ccccc1 (ring closure (ring of 5))

Start (Å)
C -0.2 -0.1 1.4
C -1.4 -0.2 1.9
N -1.7 -0.3 3.3
N -0.7 -0.3 4.1
N 0.1 -0.4 4.8
C 0.1 -0.0 -0.1
C -0.8 0.4 -1.0
C -0.5 0.4 -2.3
C 0.8 0.2 -2.8
C 1.8 -0.2 -1.8
C 1.4 -0.3 -0.5
H 0.7 -0.2 2.0
H -2.3 -0.1 1.3
H -1.8 0.6 -0.7
H -1.3 0.7 -3.1
H 1.0 0.2 -3.8
H 2.8 -0.4 -2.2
H 2.2 -0.6 0.2

Saddle point (Å), 1.30 eV above the start
C -0.2 -0.5 1.4
C -1.6 -0.7 1.8
N -2.1 -0.5 3.0
N -1.0 -0.1 3.8
N 0.0 0.3 3.5
C 0.2 -0.1 0.1
C -0.7 0.5 -0.8
C -0.3 0.8 -2.1
C 1.0 0.5 -2.5
C 1.8 -0.1 -1.7
C 1.5 -0.4 -0.4
H 0.5 -0.9 2.0
H -2.3 -1.0 1.1
H -1.7 0.8 -0.5
H -1.0 1.4 -2.7
H 1.3 0.8 -3.5
H 2.8 -0.3 -2.0
H 2.1 -0.9 0.3

Product (Å), -0.15 eV from the start
C -0.2 -0.7 1.5
C -1.7 -1.1 1.7
N -2.2 -0.4 2.6
N -1.2 0.4 3.2
N -0.1 0.3 2.6
C 0.2 -0.2 0.2
C -0.7 0.6 -0.6
C -0.3 1.1 -1.8
C 1.0 0.9 -2.3
C 1.9 0.1 -1.5
C 1.5 -0.4 -0.3
H 0.4 -1.6 1.8
H -2.2 -1.8 1.1
H -1.7 0.7 -0.2
H -1.0 1.7 -2.4
H 1.3 1.3 -3.2
H 2.9 -0.1 -1.8
H 2.2 -1.0 0.3

Bond lengths, start to saddle to product (Å; atoms in order): C1-N5 3.47, 2.29, 1.48


C[Si](C)(C)CN=C=O → C[Si](C)(C)N1CC1=O

Start (Å)
C 0.0 -1.5 -0.3
N 0.6 -2.0 0.9
C 1.0 -3.1 1.3
O 1.4 -4.0 1.9
Si -0.2 0.4 -0.2
C 1.5 1.2 0.0
C -1.0 1.0 -1.8
C -1.2 0.8 1.3
H 0.6 -1.7 -1.2
H -1.0 -1.9 -0.5
H 1.5 2.2 0.1
H 2.0 0.7 0.9
H 2.2 1.0 -0.8
H -0.4 0.8 -2.6
H -1.1 2.1 -1.7
H -2.0 0.6 -1.9
H -1.4 1.9 1.4
H -2.2 0.3 1.2
H -0.8 0.4 2.2

Saddle point (Å), 2.41 eV above the start
C -0.0 -1.7 -0.5
N 0.6 -1.4 1.0
C 0.6 -2.6 0.7
O 0.9 -3.8 0.8
Si -0.0 0.3 0.1
C 1.6 1.1 0.1
C -0.9 0.9 -1.5
C -1.2 0.7 1.4
H 0.6 -1.7 -1.3
H -1.1 -1.9 -0.5
H 1.5 2.1 -0.2
H 2.1 1.0 1.1
H 2.3 0.6 -0.6
H -0.2 0.7 -2.4
H -1.0 2.0 -1.5
H -1.8 0.4 -1.7
H -1.6 1.7 1.3
H -2.1 0.0 1.4
H -0.7 0.6 2.4

Product (Å), 0.60 eV from the start
C -0.2 -2.4 -1.1
N 0.1 -1.3 -0.1
C 0.4 -2.5 0.3
O 0.9 -3.1 1.2
Si -0.0 0.5 0.2
C 1.7 1.1 0.4
C -0.8 1.1 -1.4
C -1.1 0.8 1.7
H 0.4 -2.4 -1.9
H -1.2 -2.7 -1.2
H 1.7 2.2 0.6
H 2.2 0.6 1.2
H 2.3 1.0 -0.5
H -0.2 0.9 -2.3
H -0.9 2.2 -1.3
H -1.8 0.7 -1.5
H -1.1 1.8 1.9
H -2.1 0.4 1.5
H -0.6 0.3 2.5

Changing bonds at start, saddle and product (Å; atoms numbered as listed): C1-Si5 1.89, 2.04, 3.10; C1-C3 2.49, 1.58, 1.48; N2-Si5 2.75, 2.03, 1.75